Loss of hydrogen bromide: 12 computed examples (electronic energies, gas phase; products apart; closed-shell steps only; from a machine-learned potential, ±0.6 kcal/mol)

reaction energy in kcal/mol
OC1(Br)NSS1 → Br.O=C1NSS1: -11.5
BrN1CCCO1 → Br.C1=NOCC1: -9.2
C/C=C(/C)C(Br)C=N → Br.C=C/C(C)=C/C=N: +14.2
CC(C)S/C=C(/N)Br → Br.CC(C)SC=C=N: +23.1
C=C1CC[C@@H](Br)[C@@]1(C)N → Br.C=C1CC=CC1(C)N: +21.4
CCOCCC(C)Br → Br.C/C=C/COCC: +23.6
CC(=O)[C@@]1([C@H](C)Br)CCN1Br → Br.C=CC1(C(C)=O)CCN1Br: +23.2
C=CC(Br)=C=NC → Br.C=CC#CN=C: +27.8
C[C@@H](Br)[Si@@H](C)CO → Br.C/C=[Si](\C)CO: +43.0
C=C(Br)CC(C)(F)OC=O → Br.C=C=CC(C)(F)OC=O: +31.9
C[C@@](N)(Br)[C@@H]1CS1 → Br.C=C(N)C1CS1: +19.2
C#CC(F)(CBr)OC(C)(C)C → Br.C#CC1(F)CCC(C)(C)O1: -5.2